Calculated relative energies of isomers, kJ/mol (gas phase, no zero-point energy; best shapes found; ±2 kJ/mol)

CNC(=O)[SiH3]  0
NCC(=O)[SiH3]  62
OC1([SiH3])CN1  135
[CH2-]/[NH+]=C(/O)[SiH3]  223

CSC=C=C(O)C(C)=S  0
CSC#C/C(O)=C(\C)S  27
CS/C=C1\C(=O)C1(C)S  59
CS/C=C1/C(=O)C1(C)S  73

C/P=C/CC(=O)O  0
CC(=O)P(C)C=O  40
CP1C(=O)CC1O  72
C/P=C(\O)CC=O  77
C=C(O)P(C)C=O  87
CP1C(O)=CC1O  111

C=CC(=N)CON=C  0
C=CC/N=C/ON=C  7
C=C[C@@H]1N[C@@H]1ON=C  68
C=C[CH-]/[NH+]=C\ON=C  142